[R]C=N with water (addition): computed barriers for 8 substituents R (gas phase, no zero-point energy; relative to separate molecules; lowest routes found; machine-learned potential)

R = ethyl: CCC=N.O → CCC(N)O

| R | barrier (kcal/mol) | reaction energy (kcal/mol) |
|---|---|---|
| phenoxy | 39.2 ± 0.7 | -13.0 ± 0.7 |
| benzyl | 40.4 ± 0.7 | -14.8 ± 0.7 |
| cyclobutyl | 41.1 ± 0.5 | -13.3 ± 0.5 |
| ethyl | 41.6 ± 0.3 | -12.6 ± 0.3 |
| methyl | 42.0 ± 0.3 | -12.8 ± 0.3 |
| cyclopropyl | 42.4 ± 0.4 | -11.2 ± 0.4 |
| chloromethyl | 42.9 ± 0.3 | -16.1 ± 0.4 |
| oxiranyl | 43.5 ± 0.4 | -15.1 ± 0.4 |